Computed barriers and reaction energies (gas phase, electronic energies; products apart; from a machine-learned potential, ±2 kJ/mol)

C=C1C([CH:2]=[S:3])[PH:1]1>>C=C1[C@H]2[P:1]1[C@@H:2]2[SH:3]
broken P1–H4; formed P1–C2, S3–H4
barrier 169 kJ/mol, energy change +7 kJ/mol

C([CH:3]1P[C:2]1=[CH2:1])=[S:4]>>C(=[CH:3]\P[C:2]#[CH:1])/[SH:4]
broken C1–H5, C2–C3; formed S4–H5
barrier 176 kJ/mol, energy change +26 kJ/mol

C=C1P[CH:1]1C=[S:2]>>C=C1P/[C:1]1=C\[SH:2]
broken C1–H3; formed S2–H3
barrier 243 kJ/mol, energy change +33 kJ/mol

C=[C:1]1[PH:2][CH:3]1C=S>>C=[CH:1][C:3](C=S)=[PH:2]
broken C1–P2, C3–H4; formed C1–H4
barrier 270 kJ/mol, energy change -35 kJ/mol

O/C=C\[C:2](C[SiH3])([NH2:1])[OH:3]>>O/C=C\[C:2](C[SiH3])=[O:3].[NH3:1]
broken N1–C2, O3–H4; formed N1–H4
barrier 137 kJ/mol, energy change -10 kJ/mol

O/C=C\[C:2](C[SiH3])([NH2:1])[OH:3]>>O/C=C\[C:2](C[SiH3])=[NH:1].[OH2:3]
broken N1–H4, C2–O3; formed O3–H4
barrier 223 kJ/mol, energy change +52 kJ/mol

O/C=[CH:3]\[C:2](O)(C[SiH3])[NH2:1]>>OC=[CH2:3].O[C:2](C[SiH3])=[NH:1]
broken N1–H4, C2–C3; formed C3–H4
barrier 372 kJ/mol, energy change +50 kJ/mol

C=C1OC=N[CH:1]1[N:2]=O>>C=C1OC=N/[C:1]1=[NH+:2]/[O-]
broken C1–H3; formed N2–H3
barrier 179 kJ/mol, energy change -71 kJ/mol

C1=N[CH:3](N=[O:4])[C:2](=[CH2:1])O1>>C1=N[C:3]2=N[O:4][CH2:1][CH:2]2O1
broken C3–H5; formed C1–O4, C2–H5
barrier 244 kJ/mol, energy change -61 kJ/mol

C=C1OC=N[CH:1]1N=[O:2]>>C=C1OC=N/[C:1]1=N/[OH:2]
broken C1–H3; formed O2–H3
barrier 253 kJ/mol, energy change -96 kJ/mol

C=C1OC=[N:1][CH:2]1N=O>>C=C1OC=[NH+:1]/[C:2]1=N/[O-]
broken C2–H3; formed N1–H3
barrier 254 kJ/mol, energy change +51 kJ/mol

C1=N[CH:3](N=[O:4])[C:2](=[CH2:1])O1>>C(=N/[CH:3]=N/[OH:4])/O[C:2]#[CH:1]
broken C1–H5, C2–C3; formed O4–H5
barrier 269 kJ/mol, energy change +149 kJ/mol

C=[C:1]1[O:2]C=N[CH:3]1N=O>>C=[CH:1]/[C:3](N=O)=N\C=[O:2]
broken C1–O2, C3–H4; formed C1–H4
barrier 345 kJ/mol, energy change +33 kJ/mol